Calculated reactions, lowest barriers found (gas phase, no zero-point energy; products apart; closed-shell steps only)

product, reaction energy, barrier (kcal/mol)

BrCCON1CC1
C/C=N/OCCBr	-25.4 ± 0.5	51.8 ± 2.1
Br.C=CON1CC1	+19.3 ± 0.5	59.9 ± 0.5
CC(Br)ON1CC1	-5.9 ± 0.5	60.4 ± 0.5
C1=NC1.OCCBr	-6.3 ± 0.5	65.6 ± 0.5

---

[BH3-]C(C=[OH+])S(C)(=O)=O
[BH3-]/C(=C/O)S(C)(=O)=[OH+]	+15.2 ± 0.6	52.4 ± 0.6
[BH3-]C(C=[OH+])S(=C)(=O)O	+49.8 ± 0.6	66.2 ± 0.6

---

C[Si](C)(C)C(C=[N+]([O-])[O-])CC#N
C[Si](C)(C)C([C]N([O-])O)CC#N	+31.5 ± 0.8	50.3 ± 0.8